Ring opening, calculated barrier and reaction energy (gas phase, no zero-point energy; closed-shell steps only; machine-learned potential)

(barrier, reaction energy; kJ/mol)
- C#C[C@]1(C=O)N[C@H]1[C@@H](C)O → C#CC(=C/[O-])/[NH+]=C\C(C)O: 153 ± 3, -13 ± 3
- CC(C)[C@]1(C)NN2C[C@]21C=O → CC(C)C1(C)[NH+]=NC/C1=C\[O-]: 102 ± 9, 38 ± 9
- FC1=CCCC2=C1CC2 → C=C/C(F)=C1/CCC1=C: 170 ± 3, 50 ± 3
- Fn1ccnn1 → [N-]=[N+]=C/C=N/F: 93 ± 2, 23 ± 2
- NC1=C(O)C1 → C=C(O)[C]N: 102 ± 1, -34 ± 1
- CC1=NOCC=N1 → C=C/N=C(/C)N=O: 159 ± 3, 107 ± 9
- N#CCn1ccnn1 → N#CC/N=C\C=[N+]=[N-]: 224 ± 2, 91 ± 2
- CCC1=CC(N)(C=S)C1=O → CCC(=C=O)/C=C(/N)C=S: 37 ± 3, -26 ± 3
- N=CC12OCCC1=CP2O → N=CC1=C(/C=P\O)CCO1: 101 ± 3, -51 ± 3
- C=C(O)C1C=NC1=O → C=C(O)/C=C/N=C=O: 88 ± 2, -103 ± 2
- FC(F)=C1NO1 → [O-][NH+]=C=C(F)F: 228 ± 9, 11 ± 2
- C1=CN=C2CCC=12 → C1#CCCC#[N+][CH-]1: 45 ± 2, 3 ± 2
- C/N=C1\CC=N[SiH](C)S1 → C=C[N-][SiH](C)[S+]=C=NC: 219 ± 3, 195 ± 3
- NC(O)=C=C1CC(S)=C1Cl → C=C(S)C(Cl)=C=C=C(N)O: 139 ± 3, 0 ± 3
- ClON=C=C1CP1 → C=[PH]=C=C=NOCl: 198 ± 9, 131 ± 2